Lowest calculated barriers found (gas phase, no zero-point energy; relative to separate molecules; machine-learned potential)

{
  "reactant": "C/C(=C/N)CN.CCC1C=CS1",
  "reactions_kcal_mol": [
    {
      "product": "CC[C@H]1C[C@H]([C@@](C)(C=N)CN)S1",
      "barrier": 34.0,
      "reaction_energy": -27.6,
      "error": 0.9,
      "type": "addition"
    },
    {
      "product": "CC[C@H]1SC[C@@H]1[C@](C)(C=N)CN",
      "barrier": 38.5,
      "reaction_energy": -27.2,
      "error": 0.9,
      "type": "addition"
    }
  ]
}

{
  "reactant": "C=C=C=CC#CO",
  "reactions_kcal_mol": [
    {
      "product": "C=CC1=CC1=C=O",
      "barrier": 43.9,
      "reaction_energy": -6.8,
      "error": 0.3
    },
    {
      "product": "OC1=C=CC#CC1",
      "barrier": 51.3,
      "reaction_energy": 32.4,
      "error": 0.3,
      "type": "ring closure (ring of 6)"
    },
    {
      "product": "C#CC1=CC/1=C\\O",
      "barrier": 52.3,
      "reaction_energy": 11.7,
      "error": 0.4
    },
    {
      "product": "C=C=C=CC=C=O",
      "barrier": 59.1,
      "reaction_energy": -32.0,
      "error": 0.3
    }
  ]
}

{
  "reactant": "C[C@]1(C(=C=O)[C@H]([SiH3])SS)CN1",
  "reactions_kcal_mol": [
    {
      "product": "CC1(C2C(=O)S(=S)C2[SiH3])CN1",
      "barrier": 27.9,
      "reaction_energy": 3.2,
      "error": 0.8
    },
    {
      "product": "C/C(C=N)=C(/C=O)C([SiH3])SS",
      "barrier": 44.2,
      "reaction_energy": -17.3,
      "error": 0.8
    },
    {
      "product": "C=C(C)C(=C=O)C([SiH2]N)SS",
      "barrier": 58.5,
      "reaction_energy": -42.7,
      "error": 0.9
    },
    {
      "product": "CC1(C)N[SiH2]C(SS)C1=C=O",
      "barrier": 64.7,
      "reaction_energy": -50.7,
      "error": 0.8
    }
  ]
}